Loss of ethanol: 6 computed examples (gas phase, electronic energies; products apart; closed-shell steps only)

(reaction energy, barrier; kcal/mol)
- CC(C)[C@](C)(O)[C@@H](C)O → CC(=O)C(C)C.CCO: 12.6 ± 0.4, 92.8 ± 0.4
- OCCC1N=CCN1 → CCO.c1c[nH]cn1: -1.6 ± 0.6, 71.2 ± 0.6
- C/C=C(\O)OCC → CC#CO.CCO: 45.9 ± 0.3, 87.7 ± 0.3
- CCCC(=C=CS)C(C)O → CCCC#CC=S.CCO: 24.0 ± 0.7, 80.9 ± 0.7
- C/C=C(/P)COCC → C=CC(=C)P.CCO: 13.7 ± 0.6, 63.3 ± 0.6
- C/C=C(\O)OCC → CC=C=O.CCO: 16.9 ± 0.3, 45.2 ± 0.3